Calculated reactions, lowest barriers found (gas phase, no zero-point energy; reactants and products apart; closed-shell steps only)

reactant: C[C@]12C[C@H]1C[SiH2]2
product: CC1CC=C[SiH2]1
barrier: 58.2 ± 0.4 kcal/mol
reaction energy: -21.3 ± 0.4 kcal/mol

reactant: C[C@]12C[C@H]1C[SiH2]2
product: CC1=[SiH]CCC1
barrier: 64.6 ± 2.0 kcal/mol
reaction energy: 1.3 ± 0.4 kcal/mol

reactant: C[C@]12C[C@H]1C[SiH2]2
product: C=C1[SiH2]CC1C
barrier: 77.9 ± 2.1 kcal/mol
reaction energy: -3.4 ± 0.4 kcal/mol

reactant: CC1(C)OC1S.Nc1cc(=O)sn1O
product: CC1(C)O[C@H]1S[C@@]1(N)CC(=O)SN1O
barrier: 30.1 ± 1.0 kcal/mol
reaction energy: -12.3 ± 1.0 kcal/mol

reactant: COC(C)C(=N)CN
product: COC(C)/C(N)=C\N
barrier: 65.7 ± 0.6 kcal/mol
reaction energy: 3.0 ± 0.6 kcal/mol

reactant: COC(C)C(=N)CN
product: C[C@H]1OC[C@]1(N)CN
barrier: 69.9 ± 2.1 kcal/mol
reaction energy: 5.2 ± 0.6 kcal/mol

reactant: COC(C)C(=N)CN
product: C=CC(=N)CN.CO
barrier: 72.1 ± 0.6 kcal/mol
reaction energy: 18.7 ± 0.6 kcal/mol

reactant: COC(C)C(=N)CN
product: CN.COC(C)C#N
barrier: 102.7 ± 0.6 kcal/mol
reaction energy: 10.8 ± 0.6 kcal/mol

reactant: CC(=C=O)SS.NC1(CS)CN1
product: C[C@H](SS)C(=O)N[C@]1(CS)CN1
barrier: 36.1 ± 0.8 kcal/mol
reaction energy: -37.1 ± 0.8 kcal/mol

reactant: C=CC(CC)(CC)C(=C)C
product: C=C=C.CC=C(CC)CC
barrier: 71.6 ± 0.4 kcal/mol
reaction energy: 33.8 ± 0.4 kcal/mol

reactant: C=CC(CC)(CC)C(=C)C
product: C=C1CCCC1(CC)CC
barrier: 73.4 ± 2.0 kcal/mol
reaction energy: -17.3 ± 0.4 kcal/mol

reactant: C=CC(CC)(CC)C(=C)C
product: C=C(C)C1(CC)CCCC1
barrier: 104.5 ± 0.4 kcal/mol
reaction energy: -16.4 ± 0.4 kcal/mol

reactant: C=CC(CC)(CC)C(=C)C
product: CCC1(CC)C=CCC1C
barrier: 107.0 ± 0.4 kcal/mol
reaction energy: -17.1 ± 0.4 kcal/mol

reactant: FC1=NCC2C=C1OC2
product: C=N/C(F)=C1/C=CCO1
barrier: 18.8 ± 0.6 kcal/mol
reaction energy: -34.0 ± 0.6 kcal/mol

reactant: FC1=NCC2C=C1OC2
product: FC1=C2OC[C@H]3CN1[C@@H]23
barrier: 43.0 ± 0.6 kcal/mol
reaction energy: 21.8 ± 0.6 kcal/mol

reactant: FC1=NCC2C=C1OC2
product: FC1=C2CC(C=N1)CO2
barrier: 57.0 ± 0.7 kcal/mol
reaction energy: 2.3 ± 0.7 kcal/mol

reactant: C[C@H]1CC[C@]1(O)/C(S)=N\O
product: CC1CC/C1=C(/S)N=O.O
barrier: 47.1 ± 0.7 kcal/mol
reaction energy: 24.6 ± 0.7 kcal/mol

reactant: C#C[C@]1(Br)C[C@@H]1CBr
product: C=C=C(Br)C/C=C/Br
barrier: 42.5 ± 0.6 kcal/mol
reaction energy: -6.2 ± 0.6 kcal/mol

reactant: C#C[C@]1(Br)C[C@@H]1CBr
product: C=CCC(Br)=C=CBr
barrier: 44.4 ± 0.8 kcal/mol
reaction energy: -4.8 ± 0.6 kcal/mol

reactant: C#C[C@]1(Br)C[C@@H]1CBr
product: C#CC(=C)C(Br)CBr
barrier: 51.9 ± 2.1 kcal/mol
reaction energy: -11.3 ± 0.6 kcal/mol

reactant: C#C[C@]1(Br)C[C@@H]1CBr
product: C#C/C(Br)=C(\C)CBr
barrier: 62.2 ± 2.1 kcal/mol
reaction energy: -11.5 ± 0.6 kcal/mol

reactant: C#C[C@]1(Br)C[C@@H]1CBr
product: Br.C#CC1=CC1CBr
barrier: 65.7 ± 2.1 kcal/mol
reaction energy: 39.1 ± 0.6 kcal/mol